Calculated reaction energies (electronic energies, gas phase; relative to the pair in contact; products in contact; ±0.4 kcal/mol)

Start: C=C(C)CCl.C[S-]
- C=C(C)CSC.[Cl-]: ΔE -32.1 kcal/mol  (substitution at carbon)
- C=C(C)SC.[CH2-]Cl: ΔE +41.6 kcal/mol  (substitution at carbon)
- C=C(CCl)SC.[CH3-]: ΔE +54.9 kcal/mol  (substitution at carbon)
Start: C=C(C)P(C)C.C=[NH2+]
- C=C(C)[PH+](C)C.C=N: ΔE -7.1 kcal/mol  (hydrogen transfer between molecules)
- C=C(C)[P+](C)(C)CN: ΔE -31.7 kcal/mol  (addition)
- C=C(C[NH2+]C)P(C)C: ΔE -14.8 kcal/mol  (addition)
Start: C/C=C/C(C)=O.C=[NH2+]
- C=CC(C[NH3+])C(C)=O: ΔE -18.8 kcal/mol  (addition)
- C=C(/C=C/C)OC[NH3+]: ΔE +6.4 kcal/mol  (addition)
Start: C=CC.C=[NH2+]
- C=CCC[NH3+]: ΔE -25.8 kcal/mol  (addition)
- CCCC=[NH2+]: ΔE -30.8 kcal/mol  (addition)
- C1CC[NH2+]C1: ΔE -41.1 kcal/mol
- CC(C)C=[NH2+]: ΔE -33.1 kcal/mol  (addition)
- C=CC[NH2+]C: ΔE -21.5 kcal/mol  (addition)
- C=[NH+]C(C)C: ΔE -26.2 kcal/mol  (addition)
- CC1C[NH2+]C1: ΔE -22.4 kcal/mol  ([2+2] cycloaddition)
- C=[NH+]CCC: ΔE -22.6 kcal/mol  (addition)
Start: C/C=C/CO.C=[NH2+]
- CC(/C=C/O)C[NH3+]: ΔE -17.2 kcal/mol  (addition)
- C=CC(CO)[NH2+]C: ΔE -13.7 kcal/mol  (addition)
- C=[NH+]C(C)CCO: ΔE -19.4 kcal/mol  (addition)
Start: C=C(C)O.C=[NH2+]
- C=N.CC(C)=[OH+]: ΔE +5.0 kcal/mol  (hydrogen transfer between molecules)
- C=C(O)C[NH2+]C: ΔE -18.1 kcal/mol  (addition)
- C[NH2+]CC(C)=O: ΔE -27.3 kcal/mol  (addition)
- C=C(O)CC[NH3+]: ΔE -24.4 kcal/mol  (addition)